[1,2] shift of a group: 12 computed examples (gas phase, electronic energies; closed-shell steps only; from a machine-learned potential)

(barrier, reaction energy; kcal/mol)
CC(C)C(S)(S)Cl | CC(C)[C-](S)[SH+]Cl | 37 ± 1 | +27 ± 1
O=C1BN=NCC1 | [O+]#C[BH-]1CCN=N1 | 11 ± 1 | -15 ± 1
CCC(C)P(CN)NO | CCC(C)P(=N)(O)CN | 43 ± 2 | -59 ± 1
O=[N+]([O-])C1=C[C@H]2CC[C@@H]1C2 | O=NOC1=C[C@H]2CC[C@@H]1C2 | 60 ± 1 | +2 ± 1
O=CCC(O)[N+](=O)[O-] | O=CCC(O)ON=O | 53 ± 1 | 0 ± 1
CCCPC(C)N | CC=[PH](N)CCC | 76 ± 1 | +17 ± 1
O=C1CC[C@H]2B[C@@H]1OC2 | O=C1CCC2C[O+]=C[BH-]12 | 11 ± 1 | +9 ± 1
CC[C@]1(Br)O[C@@H](C)SN(C)O1 | CCC1(Br)OC(C)/S(=N/C)O1 | 29 ± 1 | -13 ± 1
CP[C@]1(Cl)C(=S)OC[C@H]1C | CC1COC(=S)C1=[PH](C)Cl | 43 ± 1 | -4 ± 1
CO[C@]1(C)CCNO[C@@]1(C)Cl | COC1(C)CC[NH+]([O-])C1(C)Cl | 57 ± 2 | +17 ± 1
C/C=N/CC(S)(Cl)Cl | C/C=N/C[C-](Cl)[SH+]Cl | 40 ± 1 | +29 ± 1
O=[N+]([O-])c1ccccc1 | O=NOc1ccccc1 | 65 ± 1 | +2 ± 1